Easiest reactions found, calculated (gas phase, electronic energies; products apart; closed-shell steps only; machine-learned potential)

Start: C=CC(=C=S)C#N
→ N#CC1=CCC1=S: barrier 32.4 ± 0.5 kcal/mol, reaction energy 3.1 ± 0.5 kcal/mol  (ring closure (ring of 4))
→ S=C1C2=CCN=C12: barrier 98.7 ± 0.5 kcal/mol, reaction energy 71.0 ± 0.5 kcal/mol


Start: CC(C)(S)COCF
→ C=C(C)COCF.S: barrier 69.5 ± 0.6 kcal/mol, reaction energy 22.5 ± 0.6 kcal/mol  (loss of hydrogen sulfide)
→ CCC(C)=S.OCF: barrier 70.7 ± 0.6 kcal/mol, reaction energy 14.9 ± 0.6 kcal/mol
→ CC(C)=COCF.S: barrier 72.8 ± 0.6 kcal/mol, reaction energy 19.8 ± 0.6 kcal/mol  (loss of hydrogen sulfide)
→ C=O.CC(C)(S)CF: barrier 83.7 ± 0.6 kcal/mol, reaction energy 17.0 ± 0.6 kcal/mol  (loss of formaldehyde)
→ C=C(C)C.FCOS: barrier 85.4 ± 2.1 kcal/mol, reaction energy 36.8 ± 0.6 kcal/mol
→ CC(C)(S)C=O.CF: barrier 89.7 ± 0.6 kcal/mol, reaction energy 12.1 ± 0.6 kcal/mol  (loss of fluoromethane)
→ CC(CS)COCF: barrier 95.6 ± 0.6 kcal/mol, reaction energy 2.3 ± 0.6 kcal/mol